Calculated reactions (gas phase, no zero-point energy; reactants and products apart; closed-shell steps only)

reactant: N=C/[C:3](CC[N:2]=[CH2:1])=N/[CH3:4]
product: N=C[C:3]1(N=[CH2:4])CC[NH:2][CH2:1]1
bonds: broken C4–H5; formed C1–C3, N2–H5
barrier: 38.2 ± 0.6 kcal/mol
reaction energy: -5.9 ± 0.6 kcal/mol

reactant: C=NCC/C([CH:1]=N)=[N:2]\C
product: C=NCCC(=[C:1]=N)[NH:2]C
bonds: broken C1–H3; formed N2–H3
barrier: 62.7 ± 0.6 kcal/mol
reaction energy: 18.3 ± 0.7 kcal/mol

reactant: C/[N:4]=C(/C=N)[CH2:3]C[N:2]=[CH2:1]
product: C[N:4]1C(C=N)=[CH:3]C[NH:2][CH2:1]1
bonds: broken C3–H5; formed C1–N4, N2–H5
barrier: 63.3 ± 0.6 kcal/mol
reaction energy: -10.1 ± 0.6 kcal/mol

reactant: C=N[CH2:1][CH2:2]/C(C=N)=N\[CH3:3]
product: C=N[CH3:1].N=CC(N=[CH2:3])=[CH2:2]
bonds: broken C1–C2, C3–H4; formed C1–H4
barrier: 77.3 ± 2.1 kcal/mol
reaction energy: 26.5 ± 0.6 kcal/mol

reactant: C/N=C(/C=N)CC[N:2]=[CH2:1]
product: C/N=C(/C=N)CC[NH:2][CH:1]
bonds: broken C1–H3; formed N2–H3
barrier: 84.5 ± 0.7 kcal/mol
reaction energy: 37.7 ± 0.6 kcal/mol

---

reactant: CC(C(O)=[CH2:1])=[S:2].S1SB1S[C:4]#[N:3]
product: CC1=C(O)[CH2:1][C:4](SB2SS2)=[N:3][S:2]1
bonds: formed C1–C4, S2–N3
barrier: 23.6 ± 0.9 kcal/mol
reaction energy: -18.4 ± 0.8 kcal/mol

reactant: CC(=S)C(=[CH2:1])[OH:2].S1SB1S[C:4]#[N:3]
product: CC(=S)C([CH2:1][C:4](SB1SS1)=[NH:3])=[O:2]
bonds: broken O2–H5; formed C1–C4, H5–N3
barrier: 26.9 ± 0.9 kcal/mol
reaction energy: -15.7 ± 0.9 kcal/mol

reactant: C=C(O)C([CH3:1])=[S:2].S1SB1S[C:4]#[N:3]
product: C=C(O)C(=[CH2:1])[S:2][C:4](SB1SS1)=[NH:3]
bonds: broken C1–H5; formed S2–C4, H5–N3
barrier: 27.2 ± 0.8 kcal/mol
reaction energy: -4.5 ± 0.8 kcal/mol

reactant: CC(=S)C(=[CH2:1])[OH:2].S1SB1S[C:4]#[N:3]
product: CC(=S)C([CH2:1]/[N:3]=[CH:4]/SB1SS1)=[O:2]
bonds: broken O2–H5; formed C1–N3, H5–C4
barrier: 42.4 ± 0.9 kcal/mol
reaction energy: -7.9 ± 0.8 kcal/mol

---

reactant: C1OC(ON2O[NH:1]2)O1.Cl/C=C\C[CH:3]=[CH2:2]
product: Cl/C=C\C[CH2:3][CH2:2][N:1]1ON1OC1OCO1
bonds: broken N1–H4; formed N1–C2, H4–C3
barrier: 68.4 ± 1.0 kcal/mol
reaction energy: -25.9 ± 1.0 kcal/mol

---

reactant: C/C(=C1\OCCC[NH:2]1)[OH:1]
product: CC(C1=[N:2]CCCO1)=[O:1].[H:3][H:4]
bonds: broken O1–H3, N2–H4; formed H3–H4
barrier: 69.3 ± 0.7 kcal/mol
reaction energy: 13.9 ± 0.6 kcal/mol

reactant: C/[C:1](O)=C1\OC[CH2:4][CH2:3][NH:2]1
product: C[CH:1](O)C(OC[CH:4]=[CH2:3])=[NH:2]
bonds: broken N2–C3, C4–H5; formed C1–H5
barrier: 71.9 ± 2.1 kcal/mol
reaction energy: 5.1 ± 0.6 kcal/mol

reactant: C/[C:1](O)=C1/NCC[CH2:2][O:3]1
product: C[C:1]1(O)C(=[O:3])NCC[CH2:2]1
bonds: broken C2–O3; formed C1–C2
barrier: 77.2 ± 0.7 kcal/mol
reaction energy: -35.7 ± 0.6 kcal/mol

reactant: C/C(O)=[C:1]1/[NH:2]CCC[O:3]1
product: CC(O)=[C:1]=[N:2]CCC[OH:3]
bonds: broken C1–O3, N2–H4; formed O3–H4
barrier: 81.6 ± 0.7 kcal/mol
reaction energy: 24.1 ± 0.6 kcal/mol

---

reactant: O=COC1=C(N=C=S)[CH2:1][CH2:2]1
product: O=COC(C(N=C=S)=[CH2:1])=[CH2:2]
bonds: broken C1–C2
barrier: 37.2 ± 0.7 kcal/mol
reaction energy: -5.8 ± 0.7 kcal/mol

reactant: O=[CH:1][O:2]C1=C(N=[C:3]=S)CC1
product: O=[CH:1][C:3](=S)/N=C1/CCC1=[O:2]
bonds: broken C1–O2; formed C1–C3
barrier: 55.9 ± 0.8 kcal/mol
reaction energy: 12.9 ± 0.7 kcal/mol

reactant: O=CO[C:1]1=C(N=[C:2]=S)[CH2:3]C1
product: O=CO[C@@:1]12C[C@@H:3]1/C2=N\[CH:2]=S
bonds: broken C3–H4; formed C1–C3, C2–H4
barrier: 76.7 ± 0.7 kcal/mol
reaction energy: 48.3 ± 0.7 kcal/mol

reactant: O=COC1=C(N=[C:1]=S)C[CH2:2]1
product: O=COC1=[CH:2]C/C1=N/[CH:1]=S
bonds: broken C2–H3; formed C1–H3
barrier: 87.2 ± 0.7 kcal/mol
reaction energy: 18.2 ± 0.7 kcal/mol

reactant: O=COC1=C(N=[C:1]=S)C[CH2:2]1
product: O=COC1=[CH:2]C/C1=N\[CH:1]=S
bonds: broken C2–H3; formed C1–H3
barrier: 88.7 ± 0.7 kcal/mol
reaction energy: 19.3 ± 0.8 kcal/mol

---

reactant: OC(O)C(F)[NH2:3].OC[C:1]1=[CH:2]SC1
product: OC[C@@H:1]1CS[C@H:2]1[NH:3][C@H](F)C(O)O
bonds: broken N3–H4; formed C1–H4, C2–N3
barrier: 63.8 ± 0.8 kcal/mol
reaction energy: -20.1 ± 0.8 kcal/mol

---

reactant: CN/[C:1](C)=C/[CH2:2][CH:3]=[NH:4]
product: CN[CH:1](C)C=[CH2:2].[CH:3]#[N:4]
bonds: broken C2–C3, N4–H5; formed C1–H5
barrier: 52.9 ± 0.6 kcal/mol
reaction energy: 16.9 ± 0.6 kcal/mol

reactant: CN/C(=C/[CH2:2][CH:3]=[NH:4])[CH3:1]
product: CNC(/C=[CH:2]\[CH2:3][NH2:4])=[CH2:1]
bonds: broken C1–H5, C2–H6; formed C3–H6, N4–H5
barrier: 63.8 ± 0.6 kcal/mol
reaction energy: 9.5 ± 0.6 kcal/mol

reactant: CN/[C:1](C)=[CH:2]/CC=[NH:3]
product: CN[C:1]1(C)[CH2:2]CC=[N:3]1
bonds: broken N3–H4; formed C1–N3, C2–H4
barrier: 65.4 ± 2.1 kcal/mol
reaction energy: -13.8 ± 0.6 kcal/mol

reactant: CN/[C:1](C)=[CH:2]/CC=[NH:3]
product: CN[C@H:1](C)[C@H:2]1CC=[N:3]1
bonds: broken N3–H4; formed C1–H4, C2–N3
barrier: 97.0 ± 0.6 kcal/mol
reaction energy: 16.0 ± 0.6 kcal/mol

reactant: CN/C(C)=C/[CH2:1][CH:2]=[NH:3]
product: CN/C(C)=C/[CH3:1].[CH:2]#[N:3]
bonds: broken C1–C2, N3–H4; formed C1–H4
barrier: 101.9 ± 0.7 kcal/mol
reaction energy: 9.9 ± 0.6 kcal/mol

---

reactant: ClC1N[CH:1]=[CH:2]O1.O=C(P)[CH:4]=C=[CH2:3]
product: O=C(P)[C:4]#C[CH2:3][C@@H:1]1N[C@H](Cl)O[CH2:2]1
bonds: broken C4–H5; formed C1–C3, C2–H5
barrier: 43.3 ± 0.9 kcal/mol
reaction energy: -19.6 ± 0.8 kcal/mol

---

reactant: CC1N=C[C:2]O1.C[C@H](F)[C@@H](Br)[NH2:1]
product: C[C@@H]1N=C[C@H:2]([NH:1][C@H](Br)[C@H](C)F)O1
bonds: broken N1–H3; formed N1–C2, H3–C2
barrier: 16.6 ± 0.8 kcal/mol
reaction energy: -57.4 ± 0.8 kcal/mol

reactant: CC1N=C[C:2]O1.N[C@H](Br)[C@@H](F)[CH3:1]
product: C[C@@H]1N=C[C@H:2]([CH2:1][C@H](F)[C@H](N)Br)O1
bonds: broken C1–H3; formed C1–C2, H3–C2
barrier: 41.6 ± 0.8 kcal/mol
reaction energy: -60.6 ± 0.8 kcal/mol

---

reactant: C[C@@H:1]1[CH2:2][CH2:3][C@@H:4]1[SiH3]
product: C[CH:1]=[CH2:2].[SiH3][CH:4]=[CH2:3]
bonds: broken C1–C4, C2–C3
barrier: 62.4 ± 2.0 kcal/mol
reaction energy: 20.2 ± 0.4 kcal/mol

reactant: C[C@@H:1]1[CH2:2][CH2:3][C@@H:4]1[SiH3]
product: C/[CH:1]=[CH:4]\[SiH3].[CH2:2]=[CH2:3]
bonds: broken C1–C2, C3–C4
barrier: 65.1 ± 2.0 kcal/mol
reaction energy: 21.1 ± 0.4 kcal/mol

reactant: [SiH3][C@@H:3]1CC[C@@H:2]1[CH3:1]
product: [SiH3][CH2:3]CC[CH:2]=[CH2:1]
bonds: broken C1–H4, C2–C3; formed C3–H4
barrier: 93.1 ± 0.4 kcal/mol
reaction energy: -3.1 ± 0.4 kcal/mol

---

reactant: CC(C)[C:3](NO)([CH2:2][CH3:1])[NH:4][NH2:5]
product: CC(C)[C:3](NO)=[NH:4].[CH2:1]=[CH2:2].[NH3:5]
bonds: broken C1–H6, C2–C3, N4–N5; formed N5–H6
barrier: 86.1 ± 2.1 kcal/mol
reaction energy: 2.5 ± 0.7 kcal/mol

reactant: CC[C:1](NN)([NH:2]O)[CH:3](C)C
product: CC/[C:1](NN)=[N:2]/O.C[CH2:3]C
bonds: broken C1–C3, N2–H4; formed C3–H4
barrier: 94.0 ± 0.7 kcal/mol
reaction energy: 3.2 ± 0.7 kcal/mol

---

reactant: C=C[C@]1(C)C[C@:1]1([NH2:2])[F:3]
product: C=CC1(C)C[C:1]1=[NH:2].[FH:3]
bonds: broken C1–F3, N2–H4; formed F3–H4
barrier: 53.0 ± 0.6 kcal/mol
reaction energy: 23.8 ± 0.6 kcal/mol

reactant: C=C[C@]1(C)[CH2:1][C@@:2]1(F)[NH2:3]
product: C=CC(C)([CH3:1])[C:2](F)=[NH:3]
bonds: broken C1–C2, N3–H4; formed C1–H4
barrier: 65.6 ± 2.1 kcal/mol
reaction energy: -17.5 ± 0.6 kcal/mol